Addition, calculated barrier and reaction energy (electronic energies, gas phase; relative to separate molecules; closed-shell steps only)

barrier, reaction energy in kJ/mol
NC1=COC1S.O=CC1=[PH]=C1>>NC1=C(S)O[C@@H]1[C@H](O)C1=CP1  82 ± 3  -98 ± 3
C=C(O)CN.N=NC(F)CO>>N/C=C(\O)CNNC(F)CO  107 ± 3  -95 ± 3
C/C=C(/N)N=O.FC/C=N/C=S>>C=CC(N)(N=O)SC/N=C/CF  107 ± 4  -25 ± 4
CP1CNCO1.N=CC#CN=S>>[NH-]C=C=C=N[SH+]CP1CNCO1  122 ± 9  -33 ± 9
C=NC=C=NC.CN(N)C[SiH3]>>C/N=C\C(=N/C)[SiH2]CN(C)N  134 ± 3  -136 ± 3
CN(C)C(N)=O.Oc1cnco1>>CN(C)C(=N)OC1(O)CN=CO1  162 ± 4  +13 ± 4
CC#CN.CNC#CCF>>CC#CN/C(=C/CF)NC  169 ± 3  -175 ± 3
FC1(Cl)C=CC1.O=C(F)PCF>>O[C@@](F)(PCF)[C@@H]1C=C[C@]1(F)Cl  187 ± 4  -9 ± 4
C=C(S)CO.COC(=O)CBr>>CO/C(=C\Br)OC(C)(S)CO  193 ± 3  +47 ± 3
CC(=O)CC#N.CCOCC>>CCOCCC(=N)CC(C)=O  399 ± 3  -33 ± 3